Calculated start, saddle point and product (electronic energies, gas phase; machine-learned potential, ±2 kJ/mol)

C[C@@H]1PN[C@]1(C)N → C/C=C(/C)N.N=P (retro-[2+2] cycloaddition)

Reactant (Å):
C -0.145 0.378 2.018
C 0.678 0.362 0.753
P 1.026 1.931 -0.201
N 0.765 0.735 -1.425
C 0.059 -0.234 -0.548
C 0.440 -1.669 -0.846
N -1.386 -0.143 -0.528
H -0.367 -0.637 2.348
H -1.092 0.895 1.879
H 0.401 0.879 2.819
H 1.639 -0.126 0.926
H -0.297 2.458 -0.005
H 0.358 0.953 -2.324
H 0.023 -1.982 -1.806
H 1.522 -1.765 -0.896
H 0.048 -2.326 -0.072
H -1.692 0.816 -0.421
H -1.765 -0.494 -1.398

Transition state (Å), 154 kJ/mol above it:
C -0.171 0.553 2.036
C 0.551 0.241 0.733
P 1.005 1.770 -0.295
N 1.153 0.858 -1.650
C -0.225 -0.517 -0.271
C 0.305 -1.758 -0.881
N -1.483 -0.205 -0.455
H -0.479 -0.353 2.561
H -1.053 1.173 1.875
H 0.496 1.112 2.688
H 1.482 -0.294 0.916
H -0.417 2.160 -0.171
H 1.505 1.400 -2.432
H -0.277 -2.064 -1.748
H 1.331 -1.569 -1.178
H 0.280 -2.547 -0.125
H -1.795 0.698 -0.120
H -1.992 -0.625 -1.212

Product (Å), at +78 kJ/mol:
C -0.326 0.645 2.126
C 0.320 -0.245 1.108
P 1.222 1.726 -0.614
N 1.261 1.289 -2.135
C -0.332 -0.744 0.032
C 0.329 -1.627 -0.969
N -1.659 -0.464 -0.232
H -1.039 0.099 2.747
H -0.870 1.471 1.659
H 0.419 1.084 2.786
H 1.316 -0.614 1.301
H -0.174 1.991 -0.501
H 2.225 1.100 -2.406
H -0.281 -2.507 -1.170
H 0.464 -1.070 -1.903
H 1.308 -1.944 -0.618
H -2.059 0.312 0.269
H -1.911 -0.469 -1.206

Changing bonds at start, saddle and product (Å; atoms numbered as listed): C2–P3 1.87, 1.90, 2.77; N4–C5 1.49, 2.39, 3.37